Easiest reactions found, calculated (electronic energies, gas phase; relative to separate molecules; products apart, ions in contact; closed-shell steps only)

Reactions of CN(PO)C(=O)F
  C/N=C(\F)OPO   energy change +13.9 ± 0.5 kcal/mol, Ea = 38.5 ± 0.5 kcal/mol  ([1,3] shift of a group)
  CN=C=O.OPF   energy change +8.5 ± 0.5 kcal/mol, Ea = 50.1 ± 0.5 kcal/mol
  C/N=P\O.O=CF   energy change +28.5 ± 0.5 kcal/mol, Ea = 65.6 ± 0.5 kcal/mol
  C/N=P/O.O=CF   energy change +28.5 ± 0.5 kcal/mol, Ea = 66.7 ± 0.5 kcal/mol
  CO/C(F)=N/PO   energy change +25.2 ± 0.5 kcal/mol, Ea = 82.4 ± 0.5 kcal/mol  ([1,3] shift of a group)
  CF.O=C=NPO   energy change +21.9 ± 0.5 kcal/mol, Ea = 91.8 ± 0.5 kcal/mol  (loss of fluoromethane)


Reactions of C/C(=C\Br)ON.N#C/C(Br)=C\F
  C=C(ON)[C@@H](Br)[C@H](F)[C@H](Br)C#N   energy change -26.8 ± 0.8 kcal/mol, Ea = 24.2 ± 0.8 kcal/mol  (addition)
  C=C(ON)[C@@H](Br)[C@@H](F)[C@@H](Br)C#N   energy change -26.4 ± 0.8 kcal/mol, Ea = 31.1 ± 0.8 kcal/mol  (addition)
  C=C(ON)C(Br)C(=N)/C(Br)=C\F   energy change -9.2 ± 0.8 kcal/mol, Ea = 34.1 ± 0.8 kcal/mol  (addition)
  C=C(ON)[C@@H](Br)[C@](Br)(C#N)CF   energy change -22.5 ± 0.8 kcal/mol, Ea = 37.0 ± 0.8 kcal/mol  (addition)
  C/C(=C\Br)ONC(F)C(Br)=C=N   energy change -3.4 ± 0.8 kcal/mol, Ea = 42.1 ± 0.9 kcal/mol  (addition)
  C/C(=C\Br)ONC(=N)/C(Br)=C\F   energy change -13.1 ± 0.8 kcal/mol, Ea = 53.1 ± 0.8 kcal/mol  (addition)


Reactions of CC[C@@H]1C[C@@H](C)/C(=N\C)O1
  C/C=C/CC(C)C(=O)NC   energy change -6.1 ± 0.7 kcal/mol, Ea = 59.5 ± 0.7 kcal/mol
  C/C=C/CC(C)/C(O)=N\C   energy change +8.8 ± 0.7 kcal/mol, Ea = 73.4 ± 0.7 kcal/mol
  C.C=NC1=CCC(CC)O1   energy change +25.8 ± 0.7 kcal/mol, Ea = 87.3 ± 0.7 kcal/mol  (loss of methane)
  C/C=C\C(CC)O/C=N/C   energy change +22.1 ± 0.7 kcal/mol, Ea = 94.2 ± 2.1 kcal/mol
  C=N/C(=C/C)OC(C)CC   energy change +24.1 ± 0.7 kcal/mol, Ea = 108.7 ± 2.1 kcal/mol


Reactions of C#C[C@H]1[C@H]2C[C@@H]12.C1NNCON1
  C=C([C@@H]1[C@@H]2C[C@@H]21)N1CNNCO1   energy change -36.1 ± 0.8 kcal/mol, Ea = 74.6 ± 2.2 kcal/mol  (addition)


Reactions of C=C1C=NC(C)CO1
  CC1=CN=C(C)CO1   energy change -4.9 ± 0.6 kcal/mol, Ea = 65.2 ± 0.6 kcal/mol  ([1,5] hydrogen shift)
  C=C(C)/N=C\C(C)=O   energy change +4.3 ± 0.6 kcal/mol, Ea = 70.3 ± 0.6 kcal/mol
  C#C/C=N\C(C)CO   energy change +31.1 ± 0.6 kcal/mol, Ea = 82.1 ± 0.6 kcal/mol
  C[C-]1C=NC(C)C=[O+]1   energy change +31.4 ± 0.6 kcal/mol, Ea = 90.1 ± 2.1 kcal/mol  ([1,4] hydrogen shift)


Reactions of O=C1NSC1Br
  N=C=O.S=CBr   energy change -3.0 ± 0.4 kcal/mol, Ea = 44.8 ± 0.5 kcal/mol  (retro-[2+2] cycloaddition)
  N=[S+]/C=C(/[O-])Br   energy change +14.4 ± 0.5 kcal/mol, Ea = 46.0 ± 0.4 kcal/mol
  N=C(C=S)OBr   energy change +31.6 ± 0.4 kcal/mol, Ea = 68.0 ± 2.0 kcal/mol


Reactions of CCC(C)(BCO)CBr
  C=C(C)CC.OCBBr   energy change -4.2 ± 0.6 kcal/mol, Ea = 17.8 ± 0.6 kcal/mol
  CCC(CBr)CBCO   energy change -1.4 ± 0.6 kcal/mol, Ea = 29.0 ± 0.6 kcal/mol
  Br.CC/C(C)=C/BCO   energy change +12.0 ± 0.7 kcal/mol, Ea = 48.1 ± 0.9 kcal/mol  (loss of hydrogen bromide)


Reactions of CC[C@@H](N=O)[C@@H](C)NO
  C/C=N\O.CC/C=N/O   energy change -5.7 ± 0.6 kcal/mol, Ea = 27.3 ± 0.6 kcal/mol
  CCC(N=O)C(C)=N.O   energy change -27.1 ± 0.6 kcal/mol, Ea = 59.8 ± 0.7 kcal/mol  (loss of water)
  CC/C(=N\O)C(C)NO   energy change -17.1 ± 0.6 kcal/mol, Ea = 64.9 ± 0.6 kcal/mol  ([1,3] hydrogen shift)


Reactions of CN1CC1(C)SN=O
  CC(=S)CN(C)N=O   energy change -18.7 ± 0.6 kcal/mol, Ea = 31.4 ± 0.6 kcal/mol
  CC(=S)N(C)CN=O   energy change -18.6 ± 0.6 kcal/mol, Ea = 33.9 ± 0.7 kcal/mol
  C=C1CN1C.ON=S   energy change +38.0 ± 0.6 kcal/mol, Ea = 53.6 ± 0.6 kcal/mol
  C/N=C(/C)CSN=O   energy change -16.7 ± 0.6 kcal/mol, Ea = 62.3 ± 2.1 kcal/mol
  C=C(CNC)SN=O   energy change -7.0 ± 0.6 kcal/mol, Ea = 68.0 ± 0.6 kcal/mol


Reactions of C/C=C\CN(C)S
  C=CCC.C=NS   energy change +14.7 ± 0.5 kcal/mol, Ea = 52.8 ± 0.5 kcal/mol
  C=CC=C.CNS   energy change +17.2 ± 0.5 kcal/mol, Ea = 55.1 ± 0.5 kcal/mol  (loss of butadiene)
  CC1CCN(C)S1   energy change -18.6 ± 0.5 kcal/mol, Ea = 68.1 ± 0.5 kcal/mol


Reactions of C=C1NCOCS1
  C=O.C=[NH+]C(=C)[S-]   energy change +43.1 ± 0.5 kcal/mol, Ea = 39.6 ± 0.5 kcal/mol  (retro-[4+2] cycloaddition)
  CC1=NCOCS1   energy change -11.8 ± 0.5 kcal/mol, Ea = 55.7 ± 0.5 kcal/mol  ([1,3] hydrogen shift)
  C=NC(=C)SCO   energy change +8.7 ± 0.5 kcal/mol, Ea = 62.8 ± 0.5 kcal/mol
  C=C=NCOCS   energy change +20.8 ± 0.5 kcal/mol, Ea = 65.6 ± 0.5 kcal/mol
  C=C(CS)NC=O   energy change -19.6 ± 0.5 kcal/mol, Ea = 95.6 ± 2.1 kcal/mol


Reactions of CC#CC(=O)C(N)(O)Br
  Br.CC#CC(=O)C(N)=O   energy change 0.0 ± 0.7 kcal/mol, Ea = 11.8 ± 0.6 kcal/mol  (loss of hydrogen bromide)
  Br.CC#CC(=O)C(=N)O   energy change +13.0 ± 0.7 kcal/mol, Ea = 13.3 ± 0.6 kcal/mol  (loss of hydrogen bromide)
  CC#CC(=O)C([NH3+])=O.[Br-]   energy change +12.3 ± 0.7 kcal/mol, Ea = 38.3 ± 0.6 kcal/mol  (loss of bromide)
  CC=C=C=O.NC(=O)Br   energy change +5.8 ± 0.6 kcal/mol, Ea = 46.8 ± 0.6 kcal/mol
  CC=C=C=O.N=C(O)Br   energy change +22.9 ± 0.6 kcal/mol, Ea = 57.0 ± 0.6 kcal/mol
  CC#CC(=O)C(=N)Br.O   energy change +18.7 ± 0.6 kcal/mol, Ea = 64.2 ± 0.6 kcal/mol  (loss of water)
  C=C=C=C(O)C(N)(O)Br   energy change +21.2 ± 0.6 kcal/mol, Ea = 69.5 ± 0.7 kcal/mol  ([1,5] hydrogen shift)